Computed reactions and their energies (gas phase, electronic energies; reactants and products apart; closed-shell steps only)

CC(=O)[CH2:2]c1ccc(CCO)c[cH:1]1 → CC(=O)/[CH:2]=C1/C=CC(CCO)=C[CH2:1]1 (hydrogen shift): broken C2–H3; formed C1–H3; ΔE +1.12 ± 0.02 eV

---

N[C:4]#C/[C:3](=C/F)[CH2:2][CH3:1] → N[CH:4]=C=[C:3]=CF.[CH2:1]=[CH2:2] (loss of ethylene): broken C1–H5, C2–C3; formed C4–H5; ΔE +1.59 ± 0.03 eV

CC/C(C#C[NH2:1])=[CH:2]\F → CCC(=C=C=[NH:1])[CH2:2]F ([1,5] hydrogen shift): broken N1–H3; formed C2–H3; ΔE +0.12 ± 0.02 eV

---

CN1CC[C:1]2(C1(C)C)[CH2:2][NH:3]2 → CN1CC/[C:1](=[N:3]\[CH3:2])C1(C)C (rearrangement): broken C1–C2, N3–H4; formed C2–H4; ΔE -0.65 ± 0.03 eV

CN1CC[C:1]2(C1(C)C)[CH2:2][NH:3]2 → CN1CC/[C:1](=[N:3]/[CH3:2])C1(C)C (rearrangement): broken C1–C2, N3–H4; formed C2–H4; ΔE -0.46 ± 0.03 eV

CC1(C)C2(CN2)C[CH2:3][N:2]1[CH3:1] → CC(C)(C1(C[CH3:3])CN1)[N:2]=[CH2:1] (rearrangement): broken C1–H4, N2–C3; formed C3–H4; ΔE +0.37 ± 0.03 eV

CN1C[CH2:1][C:2]2(C[NH:3]2)C1(C)C → CN(C[CH3:1])C(C)(C)[C:2]1=[N:3]C1 (rearrangement): broken C1–C2, N3–H4; formed C1–H4; ΔE +1.01 ± 0.03 eV

---

NC1(N)C[CH:2]=[CH:1]1.O[CH2:3]N=[S:4] → NC1(N)C[CH2:2][CH:1]1[S:4]/N=[CH:3]/O (addition): broken C3–H5; formed C1–S4, C2–H5; ΔE -2.46 ± 0.09 eV

N([CH2:4][OH:3])=[S:5].NC1(N)C[CH:2]=[CH:1]1 → NC1(N)C[C@H:2]([OH:3])[C@@H:1]1[S:5]N=[CH2:4] (two become one): broken O3–C4; formed C1–S5, C2–O3; ΔE -1.93 ± 0.09 eV

NC1(N)C[CH:2]=[CH:1]1.S=NC[OH:3] → NC1(N)C[CH2:2][CH:1]1[O:3]CN=S (addition): broken O3–H4; formed C1–O3, C2–H4; ΔE -0.86 ± 0.09 eV

---

CP(C)c1cc[c:1]([O:2][C:3](F)(F)[F:4])cc1 → CP(C)c1cc[c:1]([F:4])cc1.F[C:3](F)=[O:2] (fragmentation): broken C1–O2, C3–F4; formed C1–F4; ΔE +0.41 ± 0.04 eV

---

C=Cc1[cH:1]cc(C=O)c[cH:2]1 → C=CC1=[C:1]=CC(C=O)=C[CH2:2]1 (rearrangement): broken C1–H3; formed C2–H3; ΔE +3.29 ± 0.02 eV